Ring closure (ring of 5), calculated (electronic energies, gas phase; closed-shell steps only; machine-learned potential)

(barrier, reaction energy; kcal/mol)
C=C(Cl)/N=C(/CC)N=O>>CCC1=[N+]([O-])CC(Cl)=N1  8 ± 2  -30 ± 2
N#Cc1ccc(CC(=N)[O-])cc1>>N#CC1=CC2NC(=O)CC2=C[CH-]1  28 ± 1  23 ± 1
C#CSC(=C=O)SNC>>CNSC1=[S+][C-]=CC1=O  36 ± 1  16 ± 2
CC#CNC(C(=S)Cl)=C(C)C>>CC1=C=[NH+]/C(=C(\[S-])Cl)C1(C)C  41 ± 2  8 ± 1
C/C([O-])=C/C(=O)CC(=O)O>>CC(=O)C1O[C-](O)CC1=O  82 ± 1  76 ± 1